Isomers by computed energy, kcal/mol (electronic energies, gas phase; best shapes found; machine-learned potential, ±0.6 kcal/mol)

isomer,energy
C=C(C)[C@@H]1CCO[C@@H]1Cl,0
CC1COCC/C1=C\Cl,1
C=C(C)/C(=C/Cl)CCO,10
CC1=C(CCO)C(Cl)C1,14
C=C(C)[C@@]1(CCl)C[C@@H]1O,19